Lowest calculated barriers found (gas phase, electronic energies; products apart, ions in contact; machine-learned potential, ±2 kJ/mol)

Start: CC1=NCC(F)N1C

| product | barrier (kJ/mol) | reaction energy (kJ/mol) | kind |
|---|---|---|---|
| Cc1nccn1C.F | 171 | -6 | loss of hydrogen fluoride |
| CC1=NCC=[N+]1C.[F-] | 192 | 187 | dissociation |
| Cc1[nH]cc[n+]1C.[F-] | 297 | 131 | loss of fluoride |
| C.CC1=NC(F)C=N1 | 353 | 87 | loss of methane |
| C=C1[N-]CC(F)[NH+]1C | 357 | 246 | [1,3] hydrogen shift |
| C/N=C(\C)N/C=C/F | 404 | 104 |  |
| C/N=C(C)/N=C\CF | 409 | 111 |  |